[1,3] hydrogen shift: 4 computed examples (gas phase, electronic energies; closed-shell steps only; ±0.6 kcal/mol)

(barrier, reaction energy; kcal/mol)
- C[SiH2]C(=O)Br → C/[SiH]=C(/O)Br: 74, 42
- CC/C(=C\O)CSC → CCC(C=O)CSC: 68, -4
- CN1OC(=O)CC1CC=S → CN1OC(O)=CC1CC=S: 80, 24
- CCC(N)=C=C=C(C)Cl → C/C=C(\[NH3+])[C-]=C=C(C)Cl: 78, 56